Easiest reactions found, calculated (electronic energies, gas phase; reactants and products apart; closed-shell steps only)

CC1=C(N)[S+]1[B-]1(C(N)=O)NO1
- CC1=C(N)S[B-]2(C(N)=O)N[O+]12: barrier 1.25 ± 0.03 eV   reaction energy -1.16 ± 0.03 eV
CC(=O)CCC(=O)SCC(C)=O
- CC(=O)CSC1=CCC(C)(O)O1: barrier 2.06 ± 0.04 eV   reaction energy 0.64 ± 0.04 eV
- CC(=O)CCC(=O)S/C=C(\C)O: barrier 2.68 ± 0.04 eV   reaction energy 0.40 ± 0.04 eV
- C=C(O)CCC(=O)SCC(C)=O: barrier 3.05 ± 0.04 eV   reaction energy 0.56 ± 0.04 eV
- CC(=O)C/C=C(\O)SCC(C)=O: barrier 3.35 ± 0.04 eV   reaction energy 0.75 ± 0.04 eV
- CC(=O)CCC(=O)CC(=O)CS: barrier 3.60 ± 0.04 eV   reaction energy 0.33 ± 0.04 eV
- C=C=O.CSC(=O)CCC(C)=O: barrier 4.01 ± 0.04 eV   reaction energy 1.18 ± 0.04 eV
CN(C)CSC(=O)Cc1ccc(Cl)cc1
- CN(C)CS.O=C=Cc1ccc(Cl)cc1: barrier 2.94 ± 0.05 eV   reaction energy 1.44 ± 0.05 eV
- CN(C)CS/C(O)=C\c1ccc(Cl)cc1: barrier 3.04 ± 0.05 eV   reaction energy 0.61 ± 0.05 eV
CCc1ccc[nH]1.F
- CCC1(F)CC=CN1: barrier 1.72 ± 0.02 eV   reaction energy 0.12 ± 0.02 eV
- CCC1=CCC(F)N1: barrier 1.82 ± 0.02 eV   reaction energy 0.12 ± 0.02 eV
- CCC1=CC(F)CN1: barrier 1.94 ± 0.02 eV   reaction energy 0.36 ± 0.02 eV
- CC[C@H]1C=C[C@H](F)N1: barrier 2.05 ± 0.03 eV   reaction energy 0.36 ± 0.02 eV
- CC[C@H]1NC=C[C@@H]1F: barrier 2.12 ± 0.02 eV   reaction energy 0.45 ± 0.02 eV
CSC(=O)CC#N
- CS/C(O)=C\C#N: barrier 2.68 ± 0.02 eV   reaction energy 0.61 ± 0.02 eV
- CS.N#CC=C=O: barrier 2.72 ± 0.02 eV   reaction energy 1.45 ± 0.02 eV
- CS/C(O)=C/C#N: barrier 2.78 ± 0.02 eV   reaction energy 0.52 ± 0.02 eV
- COC(=S)CC#N: barrier 2.78 ± 0.02 eV   reaction energy 0.59 ± 0.02 eV
- CSC(=O)C1C=N1: barrier 3.55 ± 0.09 eV   reaction energy 1.71 ± 0.02 eV
- CSCC#N.[C-]#[O+]: barrier 3.56 ± 0.09 eV   reaction energy 0.53 ± 0.02 eV
- CSC(=O)C=C=N: barrier 3.62 ± 0.02 eV   reaction energy 0.84 ± 0.02 eV
CC(C)C1=CCOC1(C)S
- Cc1occc1C(C)C.S: barrier 1.54 ± 0.03 eV   reaction energy 0.11 ± 0.03 eV
- CC(=S)/C(=C\CO)C(C)C: barrier 1.56 ± 0.03 eV   reaction energy 0.50 ± 0.03 eV
- C=C1OCC=C1C(C)C.S: barrier 1.94 ± 0.03 eV   reaction energy 0.67 ± 0.03 eV
- CC(C)[C@]12CCO[C@@]1(C)S2: barrier 2.28 ± 0.03 eV   reaction energy -0.30 ± 0.03 eV
- CC(C)[C@]12CCO[C@@]1(S)C2: barrier 3.72 ± 0.03 eV   reaction energy 0.56 ± 0.03 eV
Br.O=[N+]([O-])c1ccc[nH]1
- O=[N+]([O-])C1=CCC(Br)N1: barrier 1.28 ± 0.03 eV   reaction energy 0.17 ± 0.03 eV
- O=[N+]([O-])C1(Br)CC=CN1: barrier 1.49 ± 0.03 eV   reaction energy 0.25 ± 0.03 eV
- Brc1ccc[nH]1.O=NO: barrier 1.93 ± 0.09 eV   reaction energy 0.08 ± 0.03 eV
COC(C)(C)C(C)=C=O
- C=O.CC(C)=C(C)C=O: barrier 2.13 ± 0.02 eV   reaction energy 0.39 ± 0.02 eV
- C=C(C)C(C)=C=O.CO: barrier 2.77 ± 0.02 eV   reaction energy 0.66 ± 0.02 eV
- CO/C(C)=C(\C)C(C)=O: barrier 2.81 ± 0.02 eV   reaction energy -0.30 ± 0.02 eV
- C=C(C)OC.CC=C=O: barrier 3.09 ± 0.02 eV   reaction energy 0.92 ± 0.02 eV
- CC1=C(O)COC1(C)C: barrier 3.16 ± 0.02 eV   reaction energy -0.64 ± 0.02 eV
- CC1(C)OC(=O)C1(C)C: barrier 3.38 ± 0.02 eV   reaction energy -1.37 ± 0.02 eV